Easiest reactions found, calculated (gas phase, no zero-point energy; products apart; ±3 kJ/mol)

reaction, barrier, reaction energy (kJ/mol)
CC([SiH2]N)/C(S)=N\CO >> CC([SiH2]N)C(=S)NCO  98  -73
CC([SiH2]N)/C(S)=N\CO >> C=O.CC([SiH2]N)C(=N)S  190  64